[1,4] shift of a group, calculated barrier and reaction energy (electronic energies, gas phase; closed-shell steps only)

(barrier, reaction energy; kJ/mol)
- [O-]/C=C/C1CCC1 → C1=COCCC[CH-]1: 382 ± 8, 95 ± 8
- BC[C@](C)(N=N)[C@@H]1OC1=C=O → CC1(N=N)C=C(C#[O+])O[BH2-]C1: 112 ± 3, -167 ± 3
- [O-]/C=C\C1CCC1 → C1=COCCC[CH-]1: 288 ± 2, 98 ± 9
- C=C(C)/C=C\[O-] → C=[C-]/C=C\OC: 404 ± 9, 277 ± 1
- CC(=O)C/C=C\[O-] → [CH2-]/C=C\OC(C)=O: 199 ± 2, 124 ± 1
- C=COSC(C)(Cl)CNN → CC(Cl)(C/C=[O+]\[S-])CNN: 259 ± 9, 50 ± 3